Loss of methanethiol, calculated barrier (gas phase, electronic energies; closed-shell steps only; from a machine-learned potential)

(barrier; eV)
- CS[C@@](C)(S)[C@H](C)C#CCl → CC(=S)C(C)C#CCl.CS: 1.57 ± 0.03
- CSC1(C)OCCCC1=O → C=C1OCCCC1=O.CS: 2.40 ± 0.09
- CCC(C=S)([SiH2]C)C(=N)SC → CCC(C#N)(C=S)[SiH2]C.CS: 2.51 ± 0.03
- CSC(C)NC(=O)N=C(C)C → C/C=N/C(=O)N=C(C)C.CS: 2.63 ± 0.03
- CC/C(S)=C/CCS → C=CC(=S)CC.CS: 2.74 ± 0.03
- CS[C@@]1(F)CC[C@@H](C)C(=S)O1 → CC1CC=C(F)OC1=S.CS: 3.09 ± 0.03
- CC(C)(O)CS → CC(C)=O.CS: 3.84 ± 0.02